Isomers, calculated energies in kJ/mol (gas phase, no zero-point energy; best shapes found; ±2 kJ/mol)

| isomer | energy |
|---|---|
| C=C1NP2CC1(C)C2 | 0 |
| CC1=NP2CC1(C)C2 | 5 |
| C[C@@]12CP=N[C@]1(C)C2 | 35 |
| C=P1=NC(C)=C(C)C1 | 98 |

| isomer | energy |
|---|---|
| CCCCOC(C)=N | 0 |
| C[C@@H]1CCO[C@@H]1CN | 23 |
| CCCCNCC=O | 49 |
| CCCCOC1CN1 | 137 |

| isomer | energy |
|---|---|
| C/C(O)=N/OC(=O)Br | 0 |
| CC1=NOC(O)(Br)O1 | 24 |
| C/C(=N/O)OC(=O)Br | 38 |

| isomer | energy |
|---|---|
| CC1=CCCC(NP)C1 | 0 |
| C[C@@]12CCC[C@@H](C1)N2P | 49 |
| CC(C)=CCC/C=N/P | 78 |
| C=CC(C)CC(=C)NP | 79 |
| CC/C=C(/C)C/C=N/P | 80 |
| C=C(C)CCC/C=N/P | 86 |
| CC/C=C(/C)C/C=N\P | 86 |

| isomer | energy |
|---|---|
| C=C/N=C/C/C(C)=C/CC | 0 |
| C=C/N=C/C/C(C)=C\CC | 0 |
| C=C=N[C@@H]1C[C@@]1(C)CCC | 59 |

| isomer | energy |
|---|---|
| CC[C@@H](C)[Si@@H](N)CC | 0 |
| CC[SiH2]C(C)(N)CC | 122 |
| CC[SiH-]C(C)([NH3+])CC | 339 |